Calculated reaction energies (electronic energies, gas phase; products apart, ions in contact; closed-shell steps only; ±0.6 kcal/mol)

{"reactant": "C[C@H](N)[C@@H](Br)CCO", "reactions_kcal_mol": [{"product": "CC(C=[NH2+])CCO.[Br-]", "reaction_energy": 0.9, "type": "loss of bromide"}, {"product": "C=CC(Br)CCO.N", "reaction_energy": 18.1, "type": "loss of ammonia"}, {"product": "C=O.C[C@H](N)[C@H](C)Br", "reaction_energy": 18.9, "type": "loss of formaldehyde"}, {"product": "CC=N.OCCCBr", "reaction_energy": 20.7}]}


{"reactant": "C/C=C1\\CC=NC1(N)F", "reactions_kcal_mol": [{"product": "C/C=C1\\CC=NC1=N.F", "reaction_energy": 11.8, "type": "loss of hydrogen fluoride"}, {"product": "C/C=C1\\C=CN=C1F.N", "reaction_energy": 15.8, "type": "loss of ammonia"}, {"product": "C/C=C(\\CC=N)C(=N)F", "reaction_energy": 9.1}, {"product": "C=CC1=C(F)N=CC1.N", "reaction_energy": 20.5, "type": "loss of ammonia"}, {"product": "C/C=C\\C/C=N\\C(=N)F", "reaction_energy": 16.4}]}


{"reactant": "CCOC(N)=S", "reactions_kcal_mol": [{"product": "CCOC(=N)S", "reaction_energy": 12.5, "type": "[1,3] hydrogen shift"}, {"product": "C=C.NC(=O)S", "reaction_energy": 16.5, "type": "loss of ethylene"}, {"product": "CCO.N=C=S", "reaction_energy": 21.3, "type": "loss of ethanol"}, {"product": "C=C.NC(O)=S", "reaction_energy": 17.4, "type": "loss of ethylene"}, {"product": "CC=O.NC=S", "reaction_energy": 20.0, "type": "loss of acetaldehyde"}]}


{"reactant": "C=C=NC1(Cl)OC1=O", "reactions_kcal_mol": [{"product": "C=C=[N+]=C(Cl)C(=O)[O-]", "reaction_energy": 9.2, "type": "ring opening"}, {"product": "C=C=NC(=O)Cl.[C-]#[O+]", "reaction_energy": -27.1, "type": "retro-[2+1] cycloaddition"}]}


{"reactant": "O[C@]12C[C@@]1(Cl)S2", "reactions_kcal_mol": [{"product": "C=C(O)C(=S)Cl", "reaction_energy": -40.7}, {"product": "C=C(Cl)C(O)=S", "reaction_energy": -44.4}]}


{"reactant": "CC(C)C(Cl)C(=O)O", "reactions_kcal_mol": [{"product": "CC(C)=CC(=O)O.Cl", "reaction_energy": 11.4, "type": "loss of hydrogen chloride"}, {"product": "C[C@@H](C(=O)O)[C@H](C)Cl", "reaction_energy": -4.1}, {"product": "CC(C)C(Cl)=C(O)O", "reaction_energy": 21.4, "type": "[1,3] hydrogen shift"}, {"product": "CC(C)CCl.O=C=O", "reaction_energy": -8.1, "type": "loss of carbon dioxide"}, {"product": "CC(C)C(O)C(=O)Cl", "reaction_energy": 10.8}, {"product": "CC(C)C(Cl)=C=O.O", "reaction_energy": 41.1, "type": "loss of water"}]}


{"reactant": "OC12N=C1C2(F)F", "reactions_kcal_mol": [{"product": "[C-]#[N+]C(O)=C(F)F", "reaction_energy": -35.4}, {"product": "OC#[N+][C-]=C(F)F", "reaction_energy": 6.3}]}


{"reactant": "C[C@]1(Br)CO[C@H]1N", "reactions_kcal_mol": [{"product": "CC(Br)(C=N)CO", "reaction_energy": -9.9}, {"product": "C/C(Br)=C/N.C=O", "reaction_energy": 13.4, "type": "retro-[2+2] cycloaddition"}, {"product": "C=C(C)Br.NC=O", "reaction_energy": -6.2, "type": "retro-[2+2] cycloaddition"}, {"product": "Br.CC1=COC1N", "reaction_energy": 24.6, "type": "loss of hydrogen bromide"}, {"product": "Br.C=C1COC1N", "reaction_energy": 25.1, "type": "loss of hydrogen bromide"}, {"product": "CC(C=[NH2+])C=O.[Br-]", "reaction_energy": -1.0, "type": "loss of bromide"}]}